[1,4] hydrogen shift, calculated (electronic energies, gas phase; closed-shell steps only)

reaction energy, barrier in kJ/mol
N=C1CC[SiH2]N1>>NC1=[NH+][SiH-]CC1  132 ± 2  296 ± 2
NCN=C(CS)CS>>NC/[NH+]=C(/C[S-])CS  56 ± 2  79 ± 2
CCC(C#CN(C)O)OC>>CCC(C=C=[N+](C)[O-])OC  -2 ± 3  224 ± 3
CC(=S)/C=C(/C(O)=S)N(C)C>>CC(=S)CC(C(=O)[S-])=[N+](C)C  -4 ± 3  114 ± 3
CC1(F)CN(O)C1=O>>CC1(F)C[N+]([O-])=C1O  55 ± 2  116 ± 2
CCN(C)C#CC(C)C>>C=[N+](/[C-]=C/C(C)C)CC  110 ± 3  262 ± 3
C=CC1=C=CN(S)C(OC)C1>>C=CC1=CC=[N+]([S-])C(OC)C1  -189 ± 3  216 ± 4
NC1=NCC=C1O>>NC1=[NH+]CC=C1[O-]  38 ± 2  509 ± 2
C=CN[C@@H]1CN=C(N)[C@@H]1C>>C=C[N-][C@@H]1CNC(=[NH2+])[C@@H]1C  200 ± 3  269 ± 3
NS/C(F)=C/OCC=O>>N=[S+][C-](F)COCC=O  96 ± 3  327 ± 9
O=C1CCCC2CN2C1=O>>[O-]C1=C(O)[N+]2=CC2CCC1  195 ± 3  332 ± 3
ON1C=CSC1>>[O-][N+]1=CCSC1  -11 ± 2  276 ± 2